Calculated reactions, lowest barriers found (gas phase, electronic energies; products apart, ions in contact; closed-shell steps only)

{"reactant": "CC(C)ONCS/C=C/N", "reactions_kj_mol": [{"product": "C=NOC(C)C.NCC=S", "barrier": 198, "reaction_energy": 71, "error": 3}, {"product": "CC(C)ONCSCC=N", "barrier": 281, "reaction_energy": 6, "error": 3, "type": "[1,3] hydrogen shift"}]}

{"reactant": "CC1NC=C1C#N", "reactions_kj_mol": [{"product": "C/C=C(\\C#N)C=N", "barrier": 111, "reaction_energy": -72, "error": 2, "type": "ring opening"}, {"product": "C=CNC=C=C=N", "barrier": 302, "reaction_energy": 103, "error": 2}, {"product": "C=CC(C#N)C=N", "barrier": 334, "reaction_energy": -35, "error": 2}, {"product": "C.N#CC1=CN=C1", "barrier": 397, "reaction_energy": 224, "error": 2, "type": "loss of methane"}]}

{"reactant": "N=CC1=C(O)C/1=C(\\[O-])N=[NH2+]", "reactions_kj_mol": [{"product": "N=CC1=C(O)C/1=C(\\O)N=N", "barrier": 50, "reaction_energy": -3, "error": 3, "type": "[1,4] hydrogen shift"}]}

{"reactant": "C[C@H](C=S)[C@](N)(Br)CN", "reactions_kj_mol": [{"product": "CC(C=S)C(=[NH2+])CN.[Br-]", "barrier": 112, "reaction_energy": 58, "error": 3, "type": "dissociation"}, {"product": "C[C@@H]1[C@H](S)N[C@@]1(Br)CN", "barrier": 176, "reaction_energy": 41, "error": 3}, {"product": "C/C(=C\\S)C(N)(Br)CN", "barrier": 298, "reaction_energy": 20, "error": 3, "type": "[1,3] hydrogen shift"}, {"product": "C[C@@H]1CSN[C@@]1(Br)CN", "barrier": 307, "reaction_energy": -6, "error": 3}]}

{"reactant": "CC/N=C(/CC)C(C)C", "reactions_kj_mol": [{"product": "C/C=C(\\NCC)C(C)C", "barrier": 296, "reaction_energy": 14, "error": 3, "type": "[1,3] hydrogen shift"}, {"product": "C.C/C=N\\C(=C\\C)CC", "barrier": 349, "reaction_energy": 77, "error": 3, "type": "loss of methane"}]}

{"reactant": "CC/[N+](=C1/[BH2-]O1)C(C)Cl", "reactions_kj_mol": [{"product": "BN(CC)C(C)Cl.[C-]#[O+]", "barrier": 91, "reaction_energy": -68, "error": 3, "type": "loss of carbon monoxide"}, {"product": "CCN([C@H]1BO1)[C@H](C)Cl", "barrier": 229, "reaction_energy": -4, "error": 3, "type": "[1,2] hydrogen shift"}]}

{"reactant": "FC[C@H]1C[C@H]2NN12", "reactions_kj_mol": [{"product": "FCC1CC=[NH+][N-]1", "barrier": 155, "reaction_energy": -63, "error": 9, "type": "ring opening"}, {"product": "C=C1CC2NN12.F", "barrier": 280, "reaction_energy": 56, "error": 2, "type": "loss of hydrogen fluoride"}]}

{"reactant": "CC1=C(Cl)C(S)(C#CF)C1", "reactions_kj_mol": [{"product": "C=C(C)/C(Cl)=C(/S)C#CF", "barrier": 136, "reaction_energy": -28, "error": 3, "type": "ring opening"}, {"product": "C=C1C[C@]2(S)/C(=C\\F)[C@]12Cl", "barrier": 229, "reaction_energy": -38, "error": 3}, {"product": "CC1=C(Cl)C2(C1)S/C2=C/F", "barrier": 232, "reaction_energy": -100, "error": 9}, {"product": "C[C@H]1C[C@]2(C#CF)S[C@]12Cl", "barrier": 243, "reaction_energy": -2, "error": 3}, {"product": "CC1=C(Cl)C(C#CF)=C1.S", "barrier": 280, "reaction_energy": 219, "error": 9, "type": "loss of hydrogen sulfide"}, {"product": "CC(C)=C(Cl)C(=S)C#CF", "barrier": 290, "reaction_energy": -29, "error": 3}]}